Lowest calculated barriers found (electronic energies, gas phase; reactants and products apart)

Reactions of CB[C@@H]1N[C@]1(C)N

| product | barrier (kcal/mol) | reaction energy (kcal/mol) | kind |
|---|---|---|---|
| C/[BH-]=C/NC(C)=[NH2+] | 15.7 ± 0.5 | -6.9 ± 0.5 | ring opening |
| C/[BH-]=C\NC(C)=[NH2+] | 17.4 ± 0.5 | -5.9 ± 0.5 | ring opening |
| CBC1N=C1C.N | 59.6 ± 0.5 | 19.8 ± 0.5 | loss of ammonia |


Reactions of C1CO1.F

| product | barrier (kcal/mol) | reaction energy (kcal/mol) | kind |
|---|---|---|---|
| OCCF | 44.3 ± 0.3 | -26.2 ± 0.3 |  |
| COCF | 68.4 ± 0.3 | -22.1 ± 0.3 |  |
| C=O.CF | 77.2 ± 0.4 | -4.5 ± 0.3 |  |
| FC1CO1.[H][H] | 101.7 ± 0.3 | 17.9 ± 0.3 |  |


Reactions of [SiH4].c1csc(C2CO2)c1

| product | barrier (kcal/mol) | reaction energy (kcal/mol) | kind |
|---|---|---|---|
| [SiH3]OCCc1cccs1 | 41.9 ± 0.7 | -64.1 ± 0.6 |  |
| [SiH3][C@@H]1C=C[C@@H]([C@@H]2CO2)S1 | 44.0 ± 0.6 | -9.2 ± 0.6 | addition |
| [SiH3][C@@]1([C@H]2CO2)C=CCS1 | 44.3 ± 0.6 | -9.4 ± 0.6 | addition |
| [SiH3][C@@H]1C=C[C@@H]([C@H]2CO2)S1 | 44.7 ± 0.6 | -10.1 ± 0.6 | addition |
| [SiH3][C@@]1([C@@H]2CO2)C=CCS1 | 46.9 ± 0.6 | -9.2 ± 0.6 | addition |
| CC(O[SiH3])c1cccs1 | 55.6 ± 0.6 | -66.9 ± 0.6 |  |